Loss of propene, calculated (gas phase, electronic energies; products apart; closed-shell steps only; ±0.6 kcal/mol)

(barrier, reaction energy; kcal/mol)
CC(C)N=C=C(F)CCO>>C=CC.N#CC(F)CCO  37.1  -7.5
CCCOC(=S)OCS>>C=CC.O=C(S)OCS  46.5  10.4
C=CC(CBr)C(C)C>>C/C=C/CBr.C=CC  58.1  21.6
C=CCC(C)CCCl>>C/C=C\CCl.C=CC  60.8  24.0
C=CCC(C)CCCl>>C=CC.C=CCCCl  61.8  24.6